Calculated reaction path (gas phase, no zero-point energy; ±3 kJ/mol)

S=C=C1OCCCOC1=S → S=C[C@@]12O[C@@H]1CCOC2=S

16
reactant, positions in Å
S 3.881 1.062 -1.024
C 2.362 0.927 -0.801
C 1.043 0.734 -0.664
O 0.502 -0.346 -1.324
C 0.038 -1.403 -0.481
C -1.290 -1.051 0.147
C -1.211 0.157 1.055
O -1.014 1.404 0.365
C 0.242 1.738 0.012
S 0.817 3.240 0.305
H -0.055 -2.267 -1.134
H 0.791 -1.616 0.281
H -1.631 -1.898 0.748
H -2.031 -0.873 -0.632
H -2.152 0.299 1.580
H -0.416 0.041 1.796

16
transition state, 237 kJ/mol above the reactant
S 2.874 0.168 0.754
C 1.706 -0.011 -0.348
C 0.713 0.710 -0.966
O -0.159 -0.118 -1.683
C -0.181 -1.213 -0.904
C -0.911 -1.033 0.398
C -0.782 0.319 1.115
O -0.985 1.526 0.335
C 0.071 1.915 -0.437
S 0.465 3.457 -0.666
H -0.316 -2.149 -1.440
H 1.339 -1.167 -0.674
H -0.610 -1.803 1.113
H -1.964 -1.219 0.157
H -1.564 0.371 1.866
H 0.184 0.394 1.612

16
product, -6 kJ/mol relative to the reactant
S 3.240 0.562 0.156
C 2.123 0.030 -0.875
C 0.664 0.218 -0.701
O -0.161 -0.289 -1.762
C -0.163 -0.996 -0.529
C -1.379 -0.862 0.351
C -1.088 0.187 1.402
O -0.797 1.459 0.796
C 0.144 1.523 -0.154
S 0.604 2.943 -0.775
H 0.335 -1.958 -0.572
H 2.381 -0.567 -1.748
H -1.608 -1.810 0.834
H -2.237 -0.565 -0.252
H -1.942 0.382 2.043
H -0.237 -0.108 2.019

Changing bonds at start, saddle and product (Å; atoms numbered as listed): C5–H12 1.09, 1.54, 2.85; C2–H12 3.18, 1.26, 1.09; C3–C5 2.37, 2.12, 1.48